Computed reactions, easiest found (gas phase, no zero-point energy; reactants and products apart; closed-shell steps only)

Reactions of CCCOC(C=N)SC
  CCCO.CSC=C=N   barrier 358 ± 3 kJ/mol   reaction energy +96 ± 3 kJ/mol

* * *

Reactions of C=C=CC1CCC1
  C#CC.C1=CCC1   barrier 251 ± 1 kJ/mol   reaction energy +119 ± 1 kJ/mol
  C#C/C=C/CCC   barrier 284 ± 1 kJ/mol   reaction energy -25 ± 1 kJ/mol
  C=C=CC(=C)CC   barrier 335 ± 8 kJ/mol   reaction energy -38 ± 1 kJ/mol
  C=C=CC(C)C=C   barrier 337 ± 8 kJ/mol   reaction energy -16 ± 1 kJ/mol
  CC1=C[C@H]2C[C@@H]1C2   barrier 399 ± 2 kJ/mol   reaction energy -49 ± 1 kJ/mol
  C#C[C@@H]1CC[C@@H]1C   barrier 443 ± 1 kJ/mol   reaction energy -4 ± 1 kJ/mol

* * *

Reactions of CCC(C#N)CNC
  C=C(C#N)CC.CN   barrier 252 ± 2 kJ/mol   reaction energy +74 ± 2 kJ/mol
  C=C.CNCC=C=N   barrier 308 ± 2 kJ/mol   reaction energy +228 ± 2 kJ/mol
  CCC1CN(C)C1=N   barrier 359 ± 2 kJ/mol   reaction energy +44 ± 2 kJ/mol
  CCC1[C]NN(C)C1   barrier 368 ± 2 kJ/mol   reaction energy +231 ± 2 kJ/mol
  CCC1CNCC1=N   barrier 406 ± 2 kJ/mol   reaction energy +5 ± 2 kJ/mol
  CCCC(C#N)NC   barrier 524 ± 3 kJ/mol   reaction energy +1 ± 2 kJ/mol

* * *

Reactions of CC(=N)C#[N+][S-]
  CC#N.[C-]#[N+]S   barrier 128 ± 2 kJ/mol   reaction energy +53 ± 2 kJ/mol

* * *

Reactions of CC(=O)C(=O)P.O=CN=O
  CC(=O)C(=P)OC(O)N=O   barrier 87 ± 9 kJ/mol   reaction energy -37 ± 9 kJ/mol
  CC(O)(ON=C=O)C(=O)P   barrier 129 ± 9 kJ/mol   reaction energy -130 ± 9 kJ/mol
  CC(=O)C(O)(P)ON=C=O   barrier 135 ± 9 kJ/mol   reaction energy -131 ± 9 kJ/mol
  CC(=O)C(=O)PC(O)N=O   barrier 156 ± 9 kJ/mol   reaction energy -91 ± 9 kJ/mol

* * *

Reactions of FC(F)C=C=COC(F)(F)F
  C#CC(F)C(F)F.O=C(F)F   barrier 273 ± 3 kJ/mol   reaction energy +48 ± 3 kJ/mol
  F/C=C/C(F)=C\OC(F)(F)F   barrier 278 ± 3 kJ/mol   reaction energy -39 ± 3 kJ/mol
  F.F/C=C/C#COC(F)(F)F   barrier 306 ± 3 kJ/mol   reaction energy +113 ± 3 kJ/mol
  FC=C=CC(F)F.O=C(F)F   barrier 307 ± 3 kJ/mol   reaction energy +48 ± 3 kJ/mol
  F.FC=C=C=COC(F)(F)F   barrier 326 ± 3 kJ/mol   reaction energy +122 ± 3 kJ/mol
  F[C@@H]1C(=COC(F)(F)F)[C@H]1F   barrier 330 ± 3 kJ/mol   reaction energy +67 ± 3 kJ/mol
  O=C/C(=C\C(F)F)C(F)(F)F   barrier 344 ± 3 kJ/mol   reaction energy -84 ± 3 kJ/mol